Substituent effects on [R]C(C)OC(C)=O (loss of acetone), computed (gas phase, electronic energies; products apart; closed-shell steps only; lowest routes found; from a machine-learned potential)

R = fluoro: CC(=O)OC(C)F → CC(C)=O.O=CF

R,barrier / kcal/mol,reaction energy / kcal/mol
fluoro,89.4 ± 0.5,+17.9 ± 0.5
acetoxy,90.0 ± 0.4,+23.7 ± 0.4
isopropyl,92.7 ± 0.4,+26.3 ± 0.4
dimethylphosphino,93.3 ± 0.6,+27.1 ± 0.6
methoxymethyl,93.8 ± 0.4,+28.4 ± 0.4
trimethylsilyl,94.7 ± 0.7,+31.3 ± 0.7
cyclopropyl,96.9 ± 0.4,+24.3 ± 0.4
H,97.5 ± 0.3,+31.7 ± 0.2